Isomers, calculated energies in kcal/mol (electronic energies, gas phase; best shapes found; ±0.6 kcal/mol)

FC[C@]12CCS[C@H]1CC2 < C/C=C(/CF)CCC=S < C=CC(C=S)(CC)CF < C=C[C@]1(CF)CC[C@@H]1S
0.0, 16.2, 19.5, 19.8